Easiest reactions found, calculated (gas phase, electronic energies; closed-shell steps only; ±1 kcal/mol)

Start: COC(=O)C(CS(C)(=O)=O)(OC)OC

| product | barrier (kcal/mol) | reaction energy (kcal/mol) |
|---|---|---|
| C=S1(=O)CC(OC)(OC)C(O)(OC)O1 | 59.0 | 54.6 |
| COC(=O)C(C=S(C)(=O)O)(OC)OC | 62.7 | 40.9 |
| C=S(=O)(O)CC(OC)(OC)C(=O)OC | 65.9 | 48.4 |
| COC(=O)C1(OC)CS(C)(=O)(O)CO1 | 78.3 | 49.2 |
| COC(=O)CC(OC)(OC)OS(C)=O | 85.3 | -0.3 |